Calculated reaction path (gas phase, no zero-point energy; from a machine-learned potential, ±0.7 kcal/mol)

CC#CB(C=C=O)CO → CC#CB1C=C(O)OC1

Start (Å)
C -2.5 -1.9 -1.7
C -1.4 -1.2 -1.0
C -0.6 -0.5 -0.5
B 0.5 0.3 0.2
C 2.0 -0.1 0.0
C 3.0 0.5 0.6
O 3.9 1.1 1.1
C 0.1 1.5 1.1
O 1.2 2.1 1.7
H -2.2 -3.0 -1.8
H -3.4 -1.9 -1.1
H -2.7 -1.6 -2.7
H 2.3 -0.9 -0.6
H -0.5 2.2 0.5
H -0.6 1.1 1.9
H 0.9 2.9 2.2

Saddle point (Å), 40.3 kcal/mol above the start
C -2.7 -2.0 -1.8
C -1.6 -1.2 -1.1
C -0.7 -0.6 -0.6
B 0.4 0.2 0.1
C 1.9 0.1 0.0
C 2.4 1.0 0.9
O 3.4 1.3 1.6
C 0.1 1.4 1.1
O 1.5 1.9 1.3
H -2.4 -3.0 -1.8
H -3.6 -1.9 -1.2
H -2.9 -1.6 -2.8
H 2.5 -0.7 -0.4
H -0.5 2.3 0.7
H -0.3 1.1 2.0
H 2.3 2.1 2.1

Product (Å), -9.9 kcal/mol from the start
C -2.6 -2.0 -1.9
C -1.6 -1.3 -1.2
C -0.8 -0.6 -0.6
B 0.3 0.2 0.2
C 1.8 0.1 0.2
C 2.2 1.1 1.1
O 3.4 1.4 1.4
C -0.0 1.4 1.1
O 1.3 1.9 1.6
H -2.3 -3.1 -2.0
H -3.6 -2.0 -1.3
H -2.8 -1.6 -2.9
H 2.5 -0.6 -0.2
H -0.5 2.3 0.6
H -0.7 1.2 1.9
H 3.4 2.1 2.0

Bond lengths, start to saddle to product (Å; atoms in order): O9–H16 0.96, 1.17, 2.18; C6–O9 2.60, 1.44, 1.33; O7–H16 3.68, 1.41, 0.96